Computed activation energies (gas phase, electronic energies; closed-shell steps only)

{
  "reactant": "CCC1=NCN=C/C1=C\\OC",
  "reactions_kj_mol": [
    {
      "product": "CCC1=NCN=CC1(C)C=O",
      "barrier": 255,
      "error": 9,
      "type": "[1,3] shift of a group"
    },
    {
      "product": "CCc1ncncc1COC",
      "barrier": 267,
      "error": 3,
      "type": "[1,5] hydrogen shift"
    },
    {
      "product": "CCC1=NC=NC/C1=C\\OC",
      "barrier": 380,
      "error": 3,
      "type": "[1,3] hydrogen shift"
    },
    {
      "product": "C=N/C(CC)=C(\\C#N)COC",
      "barrier": 440,
      "error": 9
    }
  ]
}